O=C=Cc1cccs1 with 13 partners: lowest computed barriers found (gas phase, no zero-point energy; relative to separate molecules; machine-learned potential)

barrier and reaction energy in kcal/mol
methanethiol → CSC(=O)Cc1cccs1   32.5 ± 0.7   -34.9 ± 0.7
dimethylamine → CNCC(C=O)c1cccs1   37.6 ± 0.8   -24.7 ± 0.8
hydroxylamine → NOC(=O)/C=C1\CC=CS1   23.2 ± 0.7   -24.5 ± 0.7
hydroxyborane → OBO/C=C\c1cccs1   15.5 ± 0.7   -58.4 ± 0.7
phenol → O=C1C=C2SC=C[C@H]2[C@@H]2C=C(O)C=C[C@H]12   34.5 ± 2.3   -2.7 ± 1.1
1,3-butadiene → C=C[C@H]1CC(=O)C=C2SC=C[C@@H]21   21.9 ± 0.9   -33.3 ± 0.8
2-methoxybutadiene → C=C(OC)[C@H]1CC(=O)[C@H]1c1cccs1   17.2 ± 1.0   -24.9 ± 1.0
methyl vinyl ether → CO[C@H]1CC(=O)[C@H]1c1cccs1   17.9 ± 0.8   -22.5 ± 0.8
hydrogen chloride → O=C(Cl)Cc1cccs1   20.0 ± 0.7   -26.2 ± 0.6
imidazole → O=C1C=C2SC=C[C@H]2[C@H]2N=CN[C@@H]12   29.4 ± 1.0   -14.7 ± 0.9
trimethylphosphine → C=P(C)(C)C(C=O)c1cccs1   54.9 ± 2.2   +3.6 ± 0.8
hydrogen bromide → O=C(Br)Cc1cccs1   14.9 ± 0.6   -27.7 ± 0.6
isoprene → CC1=CCC(=O)C(c2cccs2)C1   27.3 ± 2.2   -47.1 ± 0.9